Calculated start, saddle point and product (electronic energies, gas phase; from a machine-learned potential, ±0.03 eV)

C[BH2-]/[NH+]=C(\C)C(F)F → CBNC(C)C(F)F ([1,3] hydrogen shift)

Start (Å)
C 0.638 -0.759 0.315
C 0.362 -0.854 1.769
N 0.013 0.068 -0.424
C 1.709 -1.643 -0.276
F 1.415 -2.937 -0.005
F 1.760 -1.500 -1.618
H -0.696 -1.072 1.912
H 0.969 -1.618 2.245
H 0.538 0.120 2.225
H 0.279 0.055 -1.405
H 2.694 -1.422 0.133
C -1.582 1.936 -1.247
B -1.110 1.108 0.045
H -2.053 1.308 -2.009
H -2.324 2.684 -0.964
H -0.764 2.481 -1.731
H -0.558 1.773 0.902
H -1.974 0.418 0.551

Saddle point (Å), 1.08 eV above the start
C 0.181 -0.418 -0.727
C 1.156 0.175 -1.690
N 0.596 -1.033 0.347
C -1.240 -0.564 -1.251
F -1.197 -1.389 -2.330
F -2.032 -1.143 -0.326
H 2.080 0.409 -1.173
H 0.754 1.067 -2.164
H 1.352 -0.571 -2.460
H -0.175 -1.531 0.787
H -1.682 0.382 -1.552
C -0.463 0.400 2.308
B 0.399 0.636 0.989
H -0.633 1.364 2.790
H 0.059 -0.237 3.023
H -1.446 -0.037 2.117
H -0.265 1.253 0.147
H 1.511 1.065 1.020

Product (Å), -1.60 eV from the start
C -0.175 0.442 -0.925
C 0.825 0.021 -1.992
N 0.036 -0.249 0.325
C -1.589 0.216 -1.420
F -1.820 -1.122 -1.562
F -2.495 0.680 -0.527
H 1.833 0.256 -1.660
H 0.641 0.537 -2.935
H 0.759 -1.051 -2.169
H -0.086 -1.249 0.259
H -1.785 0.689 -2.382
C 0.496 -0.528 2.853
B 0.333 0.336 1.554
H -0.228 -0.208 3.605
H 1.481 -0.378 3.299
H 0.357 -1.598 2.688
H -0.085 1.510 -0.725
H 0.458 1.526 1.566

Bond lengths, start to saddle to product (Å; atoms in order): B13-H17 1.22, 1.24, 2.60; C1-H17 2.86, 1.94, 1.09


Cc1cccc(CN)c1 → CC1=CC2(CC=C1)CN2

Start (Å)
C 1.636 0.698 -1.092
C 0.581 1.542 -1.406
C -0.693 1.280 -0.912
C -0.918 0.169 -0.106
C 0.153 -0.670 0.203
C 1.434 -0.422 -0.282
C 2.577 -1.329 0.076
C -2.288 -0.124 0.443
N -2.256 -0.117 1.907
H 2.625 0.900 -1.482
H 0.748 2.405 -2.037
H -1.517 1.938 -1.160
H -0.024 -1.528 0.840
H 2.235 -2.355 0.203
H 3.345 -1.317 -0.695
H 3.042 -1.019 1.012
H -2.997 0.590 0.013
H -2.601 -1.121 0.130
H -3.181 -0.288 2.279
H -1.967 0.795 2.238

Saddle point (Å), 3.72 eV above the start
C 1.556 0.806 -0.669
C 0.517 1.692 -0.749
C -0.838 1.268 -0.432
C -1.001 -0.137 -0.080
C 0.068 -0.993 0.008
C 1.359 -0.551 -0.314
C 2.534 -1.475 -0.225
C -2.338 -0.299 0.551
N -2.111 0.545 1.727
H 2.559 1.137 -0.903
H 0.696 2.711 -1.064
H -1.608 1.639 -1.119
H -0.082 -2.010 0.346
H 2.215 -2.514 -0.163
H 3.186 -1.365 -1.092
H 3.133 -1.254 0.661
H -3.150 0.050 -0.105
H -2.553 -1.333 0.842
H -2.916 0.449 2.353
H -1.290 1.663 0.596

Product (Å), 1.77 eV from the start
C 1.519 0.888 -0.372
C 0.556 1.803 -0.543
C -0.891 1.409 -0.544
C -1.137 0.129 0.220
C -0.057 -0.879 0.149
C 1.208 -0.524 -0.128
C 2.336 -1.509 -0.181
C -2.524 -0.335 0.421
N -1.804 0.302 1.535
H 2.561 1.179 -0.411
H 0.810 2.839 -0.718
H -1.216 1.276 -1.582
H -0.308 -1.911 0.375
H 2.006 -2.505 0.111
H 2.749 -1.566 -1.188
H 3.146 -1.204 0.483
H -3.338 0.253 0.018
H -2.699 -1.402 0.465
H -1.467 -0.413 2.173
H -1.512 2.194 -0.112

Changing bonds at start, saddle and product (Å; atoms numbered as listed): N9-H20 1.01, 1.79, 2.53; C3-H20 3.43, 1.19, 1.09; C4-N9 2.43, 2.23, 1.48